Lowest calculated barriers found (gas phase, electronic energies; relative to the pair in contact; products in contact; closed-shell steps only; from a machine-learned potential)

{"reactant": "O=Cc1ccco1.[F-]", "reactions_ev": [{"product": "[O-]C(F)c1ccco1", "barrier": 0.31, "reaction_energy": 0.06, "error": 0.03, "type": "addition"}, {"product": "[O-]/C=C1/C=CC(F)O1", "barrier": 0.49, "reaction_energy": 0.17, "error": 0.03, "type": "addition"}, {"product": "F.O=CC=C=C=C[O-]", "barrier": 1.36, "reaction_energy": 0.54, "error": 0.03}, {"product": "F.O=C/C=C\\C#C[O-]", "barrier": 1.46, "reaction_energy": 0.02, "error": 0.03}, {"product": "C#C/C=C(\\[O-])C=O.F", "barrier": 1.53, "reaction_energy": 0.78, "error": 0.03}]}

{"reactant": "C=CCc1ccco1.C=[NH2+]", "reactions_ev": [{"product": "C=CCC1=[O+]C(CN)C=C1", "barrier": 0.07, "reaction_energy": -0.23, "error": 0.03, "type": "addition"}, {"product": "C=CCC1=[O+]CC=C1.C=N", "barrier": 0.87, "reaction_energy": 0.58, "error": 0.03, "type": "hydrogen transfer between molecules"}, {"product": "C=CCC1C=CC=[O+]1.C=N", "barrier": 1.02, "reaction_energy": 0.85, "error": 0.03, "type": "hydrogen transfer between molecules"}, {"product": "C=N.C[C@@H]1C[C@@]12C=CC=[O+]2", "barrier": 1.39, "reaction_energy": 0.74, "error": 0.03}, {"product": "C=[NH+]C(C)Cc1ccco1", "barrier": 1.69, "reaction_energy": -0.9, "error": 0.03, "type": "addition"}]}

{"reactant": "C=[O+]C.FC(F)(F)Oc1ccco1", "reactions_ev": [{"product": "COCF.FC(F)=[O+]c1ccco1", "barrier": 1.08, "reaction_energy": 0.99, "error": 0.04, "type": "halogen transfer"}, {"product": "C=O.C[O+](c1ccco1)C(F)(F)F", "barrier": 2.41, "reaction_energy": 1.0, "error": 0.04, "type": "substitution at carbon"}]}

{"reactant": "CC(C)(C)c1ccco1.[Cl-]", "reactions_ev": [{"product": "CC(C)(C)C=C=CC=O.[Cl-]", "barrier": 2.76, "reaction_energy": 1.13, "error": 0.03}, {"product": "CC(C)(C)Cl.[c-]1ccco1", "barrier": 5.18, "reaction_energy": 3.03, "error": 0.09, "type": "substitution at carbon"}]}

{"reactant": "C=[NH2+].CSc1ccco1", "reactions_ev": [{"product": "CSC1(CN)C=CC=[O+]1", "barrier": 0.34, "reaction_energy": 0.04, "error": 0.03, "type": "addition"}, {"product": "C/[S+]=C1/C=CCO1.C=N", "barrier": 0.63, "reaction_energy": 0.1, "error": 0.03, "type": "hydrogen transfer between molecules"}]}

{"reactant": "O=Cc1ccco1.[OH-]", "reactions_ev": [{"product": "O.[O-]/C=C1/C=C=CO1", "barrier": 0.05, "reaction_energy": -0.16, "error": 0.02, "type": "hydrogen transfer between molecules"}]}

{"reactant": "C[S-].O=[N+]([O-])c1ccco1", "reactions_ev": [{"product": "CS[O-].O=Nc1ccco1", "barrier": 0.46, "reaction_energy": -0.7, "error": 0.03, "type": "substitution at oxygen"}]}

{"reactant": "C=[O+]C.CS(=O)(=O)C=O", "reactions_ev": [{"product": "COC[OH+]S(C)=O.[C-]#[O+]", "barrier": 0.91, "reaction_energy": -0.34, "error": 0.03}, {"product": "C=O.C[O+]=S(C)(=O)C=O", "barrier": 2.31, "reaction_energy": 0.3, "error": 0.03, "type": "substitution at carbon"}, {"product": "C=[O+]C(OC)S(C)(=O)=O", "barrier": 2.64, "reaction_energy": 0.22, "error": 0.03}]}